Calculated reactions, lowest barriers found (electronic energies, gas phase; relative to separate molecules; from a machine-learned potential, ±0.5 kcal/mol)

**C#CN(C)SC.C=C1NCNO1**
* C=C(CC1=NCNO1)N(C)SC, activation energy 21.0 kcal/mol, ΔE = -58.5 kcal/mol


**C[C@]12CO[C@@]1(F)S2**
* CC1(C(=O)F)CS1, activation energy 32.8 kcal/mol, ΔE = -41.7 kcal/mol
* C=C(C)SC(=O)F, activation energy 41.6 kcal/mol, ΔE = -38.9 kcal/mol
* CC1(C(F)=S)CO1, activation energy 47.1 kcal/mol, ΔE = -6.0 kcal/mol
* CC(=S)C1(F)CO1, activation energy 49.6 kcal/mol, ΔE = -4.7 kcal/mol
* CC(C=O)C(F)=S, activation energy 53.8 kcal/mol, ΔE = -26.4 kcal/mol
* CC1(F)COC1=S, activation energy 54.4 kcal/mol, ΔE = -18.4 kcal/mol
* C=C1COC1(F)S, activation energy 58.4 kcal/mol, ΔE = -2.5 kcal/mol
* CC1=COC1(F)S, activation energy 64.7 kcal/mol, ΔE = +0.1 kcal/mol